Easiest reactions found, calculated (gas phase, electronic energies; relative to separate molecules; products apart, ions in contact; closed-shell steps only; machine-learned potential)

Reactions of N#CCCCBr.NN
  N#CCCC[NH2+]N.[Br-]   barrier 1.09 ± 0.03 eV; energy change -0.59 ± 0.02 eV
  C=CCC#N.N[NH3+].[Br-]   barrier 2.31 ± 0.02 eV; energy change 0.27 ± 0.03 eV
  N=C(CCCBr)NN   barrier 2.43 ± 0.02 eV; energy change -0.64 ± 0.02 eV

Reactions of CC(Br)CC#N.NN
  CC(Br)CC(=N)NN   barrier 2.34 ± 0.02 eV; energy change -0.70 ± 0.02 eV

Reactions of NN.SCCBr
  CC=S.N[NH3+].[Br-]   barrier 1.80 ± 0.02 eV; energy change -0.09 ± 0.02 eV
  N[NH2+]CCS.[Br-]   barrier 2.09 ± 0.02 eV; energy change -0.57 ± 0.02 eV

Reactions of O=CCCBr.[N-]=[N+]=N
  [N-]=[N+]=NC(O)CCBr   barrier 0.87 ± 0.02 eV; energy change -0.61 ± 0.02 eV
  BrCCC1NN=NO1   barrier 1.08 ± 0.02 eV; energy change 0.18 ± 0.02 eV
  BrCCC1N=NNO1   barrier 1.59 ± 0.02 eV; energy change 0.71 ± 0.03 eV
  N=NNC(=O)CCBr   barrier 1.76 ± 0.02 eV; energy change -0.80 ± 0.02 eV
  Br.[N-]=[N+]=NCCC=O   barrier 2.44 ± 0.02 eV; energy change 0.06 ± 0.03 eV
  Br.N=N/N=C/CC=O   barrier 2.44 ± 0.09 eV; energy change 0.58 ± 0.02 eV
  CCBr.[N-]=[N+]=NC=O   barrier 3.02 ± 0.03 eV; energy change -0.34 ± 0.02 eV

Reactions of CCBr.[N-]=[N+]=N
  Br.CCN=[N+]=[N-]   barrier 2.31 ± 0.02 eV; energy change 0.10 ± 0.02 eV
  CC(Br)NN=N   barrier 2.79 ± 0.02 eV; energy change -0.36 ± 0.02 eV
  CCN(Br)N=N   barrier 2.92 ± 0.02 eV; energy change 0.60 ± 0.02 eV
  [N-]=[N+](N)CCBr   barrier 3.36 ± 0.02 eV; energy change 0.87 ± 0.02 eV

Reactions of CC(C)Br.[N-]=[N+]=N
  Br.CC(C)N=[N+]=[N-]   barrier 2.31 ± 0.02 eV; energy change 0.08 ± 0.02 eV
  Br.CC(C)=NN=N   barrier 2.46 ± 0.02 eV; energy change 0.47 ± 0.02 eV
  CC(Br)CNN=N   barrier 2.79 ± 0.02 eV; energy change -0.26 ± 0.02 eV
  CC(CBr)NN=N   barrier 3.31 ± 0.09 eV; energy change -0.21 ± 0.02 eV
  CC(Br)C[N+](=[N-])N   barrier 3.35 ± 0.02 eV; energy change 0.86 ± 0.02 eV

Reactions of Br.CC(Br)C(F)(F)F
  Br.CC(Br)=C(F)F.F   barrier 2.19 ± 0.02 eV; energy change 1.39 ± 0.02 eV
  CC(Br)C(F)(F)Br.F   barrier 2.31 ± 0.02 eV; energy change 0.29 ± 0.03 eV

Reactions of Br.CC(=O)CCBr
  CC(O)(Br)CCBr   barrier 0.85 ± 0.02 eV; energy change -0.43 ± 0.02 eV
  Br.CC1(Br)CCO1   barrier 1.79 ± 0.02 eV; energy change 0.88 ± 0.02 eV
  C.O=C(Br)CCBr   barrier 2.26 ± 0.02 eV; energy change -0.11 ± 0.02 eV

Reactions of Br.FC(F)(F)OCCBr
  F.FC(F)(Br)OCCBr   barrier 1.99 ± 0.03 eV; energy change 0.37 ± 0.03 eV
  BrCCBr.OC(F)(F)F   barrier 2.69 ± 0.03 eV; energy change -0.32 ± 0.03 eV

Reactions of Br.CS(=O)(=O)CCBr
  CBr.O=S(O)CCBr   barrier 2.72 ± 0.03 eV; energy change 0.39 ± 0.02 eV
  CS(=O)CCBr.OBr   barrier 3.14 ± 0.02 eV; energy change 1.97 ± 0.03 eV

Reactions of Br.FC(F)(F)c1ccc(CCBr)cc1
  FC(F)(F)[C@H]1C=C[C@@](Br)(CCBr)C=C1   barrier 1.63 ± 0.05 eV; energy change 0.57 ± 0.05 eV
  F.FC(F)=C1C=CC(CCBr)=CC1Br   barrier 1.67 ± 0.04 eV; energy change 1.57 ± 0.05 eV
  FC(F)(F)C1=CCC(Br)(CCBr)C=C1   barrier 1.85 ± 0.05 eV; energy change 0.55 ± 0.04 eV
  FC(F)(F)[C@]1(Br)C=C[C@H](CCBr)C=C1   barrier 1.89 ± 0.05 eV; energy change 0.72 ± 0.05 eV
  FC(F)(F)C1=CC=C(CCBr)C(Br)C1   barrier 1.92 ± 0.04 eV; energy change 0.43 ± 0.04 eV
  FC(F)(F)C1=CC=C(CCBr)CC1Br   barrier 1.93 ± 0.04 eV; energy change 0.47 ± 0.04 eV
  FC(F)(F)[C@@H]1C=CC(CCBr)=C[C@H]1Br   barrier 1.93 ± 0.05 eV; energy change 0.53 ± 0.04 eV
  FC(F)(F)C1=C[C@@H](Br)[C@H](CCBr)C=C1   barrier 2.02 ± 0.04 eV; energy change 0.61 ± 0.04 eV
  FC(F)(F)C1(Br)C=CC(CCBr)=CC1   barrier 2.11 ± 0.05 eV; energy change 0.61 ± 0.05 eV

Reactions of Br.ClCCCBr
  BrCCCBr.Cl   barrier 2.43 ± 0.02 eV; energy change -0.10 ± 0.02 eV